Computed reactions and their energies (gas phase, electronic energies; relative to separate molecules; products apart, ions in contact; closed-shell steps only; ±0.6 kcal/mol)

product, reaction energy (kcal/mol)

# C=COC.C[Si](C)(Cl)CC(N)=O
COC(C)OC(=N)C[Si](C)(C)Cl	-7.2


# CCC#C[C@H](CC)C[C@@H](C)N
C.CCC#CC(CC)CC=N	17.0
C#CCC.CC/C=C/C(C)N	26.9


# CSC#C[C@H](NP)[C@H]1CO1
CSC=C=CC1CO1.N=P	21.4
CSC(=C=CNP)CC=O	-28.7
CSC#CC(NP)C(C)=O	-28.4
CS[C][C@]12CO[C@H]1[C@H]2NP	30.7
CS/C=C1\[C@@H]([C@H]2CO2)N1P	4.7


# CC1=CC=C[SiH2]1
CC1C=CC=[SiH]1	22.3
CC1=[SiH]CC=C1	19.8
C=C1C=CC[SiH2]1	-0.3
C#C/C=C(/C)[SiH3]	36.3


# CP(C)C[Si](C)(C)Cl.O=CO
C.CP(C)C[Si](C)(Cl)OC=O	-23.7
CP(C)CC(O)O[Si](C)(C)Cl	-25.6
CP(C)OC=O.C[Si](C)(C)Cl	-6.6
CP(C)C[Si](C)(Cl)CC=O.O	8.9


# C=C=C1C=CN(C)C1
C=CC(=C)/C=C\N=C	-0.8
C=C1C/C1=C\C=N\C	23.2
C=C=C1C[C]N(C)C1	28.3
C#C[C-]1C=C[NH+](C)C1	45.5


# COC/[O+]=C(C)/C=C/CCO
C=[O+]COC(C)/C=C/CCO	19.4
[CH2+]/C(=C\CCCO)OCOC	36.6
C/[O+]=C(C)\C=C\CCO.C=O	13.8
COC[OH+]C(C)=C=CCCO	34.4
CC1(/C=C/CCO)COC[OH+]1	5.3


# C=C/C=C(\N)COF
C/C=C\C(=N)COF	3.1
NC1(COF)C=CC1	15.0